Isomers, calculated energies in eV (gas phase, electronic energies; best shapes found)

CCCCOS(C)(=O)=O  0.00
CC1CCOS1(C)(=O)O  1.82 ± 0.03
C=S(=O)(O)OCCCC  2.13 ± 0.03
CCCC1OS1(C)(=O)O  2.49 ± 0.03

---

CCNCC(=O)NN  0.00
CCNC/C(O)=N\N  0.51 ± 0.02
CCN1CC1(O)NN  1.51 ± 0.02
CCNC/C(O)=[NH+]\[NH-]  1.85 ± 0.02

---

C#CC(C)OS(C)(=O)=O  0.00
CC=C=COS(C)(=O)=O  0.13 ± 0.03
C=C1OS(=C)(=O)OC1C  0.94 ± 0.03
CC1C=C1OS(C)(=O)=O  1.00 ± 0.03
C#CC(C)OS(=C)(=O)O  2.12 ± 0.03

---

N=C=C=Cc1coc(SS)n1  0.00
N=C=C=C=C1COC(SS)=N1  0.84 ± 0.03
SSC1=NC(=C=C2C=N2)CO1  1.76 ± 0.03
C=C(C#CC#[NH+])/N=C(\[O-])SS  2.14 ± 0.09